Retro-[4+2] cycloaddition, calculated (electronic energies, gas phase; products apart; closed-shell steps only; ±0.6 kcal/mol)

(reaction energy, barrier; kcal/mol)
CC1=NNCC(S)O1 → C=CS.CC(=O)N=N: 32.8, 48.5
ClC1=C=C2CC2CO1 → C=O.ClC#CC1=CC1: 19.6, 48.4
COC1=C=C(C)OCP1C → C=O.CC#C/C(OC)=P/C: 19.9, 33.7
CC1=C2C[C@H](S)[C@H]2OCO1 → C=O.CC(=O)C1=CC(S)C1: 15.9, 34.0
CC1=NN(C)C=NN1 → C#N.C/N=N/C(C)=N: 13.6, 49.1
CC1=C(Cl)CCN(CO)O1 → C=C(Cl)C(C)=O.C=NCO: -3.2, 23.6
CC1=CC2CCNN=C12 → C=C.CC1=CC=C1N=N: 81.7, 83.0
NCCC1=NC(=O)CCO1 → C=C.NCCC(=O)N=C=O: 15.8, 47.2
N[C@]12C[C@H]1[C@H](F)C=NO2 → NC1=CC1.O=N/C=C/F: 70.9, 77.0
OC1=NOC(Cl)(Cl)OC1 → C=C(O)N=O.O=C(Cl)Cl: 19.7, 50.1
C=CCC1=C=NCCO1 → C=CCC#CN=C.C=O: 11.6, 39.7
CC1=NN(C)C=NN1 → C/N=C/N=N.CC#N: 20.0, 49.2